Loss of ethylene, calculated barrier and reaction energy (gas phase, electronic energies; products apart; closed-shell steps only; ±0.6 kcal/mol)

barrier, reaction energy in kcal/mol
C=C(Cl)OC(=O)C#COCC | C=C.C=C(Cl)OC(=O)C=C=O | 30.4 | -17.7
C=C=C(OC)SCC | C=C.C=CC(=S)OC | 40.9 | -5.1
C=NC1(S)CC1 | C=C.CN=C=S | 53.0 | -4.0
CCC(C)(C)/C=C\F | C=C.CC(C)=CCF | 61.7 | 24.3
C=CC1(CC)CCS1 | C/C=C1\CCS1.C=C | 62.2 | 24.9
CCN(OC(=O)Cl)C(=O)NC | C=C.CN/C(O)=N/OC(=O)Cl | 63.1 | 32.7
CCSC(C)(F)CC | C=C.CCC(C)(F)S | 72.6 | 24.9
CCSCCC=O | C=C.O=CCCS | 78.7 | 24.3
CCN[C@@H](F)[C@@H](C)N | C=C.C[C@@H](N)[C@@H](N)F | 79.1 | 19.8
CCN(OC(=O)Cl)C(=O)NC | C=C.CNC(=O)NOC(=O)Cl | 82.8 | 27.6